Loss of ketene: 12 computed examples (gas phase, no zero-point energy; products apart; closed-shell steps only; from a machine-learned potential, ±0.6 kcal/mol)

(barrier, reaction energy; kcal/mol)
C=C(O)OC(C)=C(C)C | C=C=O.CC(=O)C(C)C | 34 | 1
CC(=O)COC(=O)CB(O)O | C=C=O.CC(=O)COB(O)O | 44 | 22
CC(=O)Oc1ccc(C(=O)N=[N+]=[N-])o1 | C=C=O.[N-]=[N+]=NC(=O)C1=CCC(=O)O1 | 56 | 28
CC(=O)Oc1ccc(C=O)o1 | C=C=O.O=CC1=CCC(=O)O1 | 56 | 27
CC(=O)Oc1ccc(C)o1 | C=C=O.CC1=CCC(=O)O1 | 56 | 22
CC(=O)Oc1ccc(S(C)(=O)=O)o1 | C=C=O.CS(=O)(=O)c1ccc(O)o1 | 60 | 33
CC(=O)Oc1ccc(CF)o1 | C=C=O.Oc1ccc(CF)o1 | 65 | 34
[N-]=[N+]=NC(=O)CC(=O)OCC=O | C=C=O.[N-]=[N+]=NC(=O)OCC=O | 70 | 32
C=C(C)c1ccc(CC(C)=O)o1 | C=C1CC=C(C(=C)C)O1.C=C=O | 75 | 44
CC(=O)OCC(=O)OCCCO | C=C=O.O=C(CO)OCCCO | 76 | 38
CC(=O)Nc1ccco1 | C=C=O.N=C1CC=CO1 | 81 | 43
CC(=O)CCC(=O)OCCO | C=C=O.CCC(=O)OCCO | 96 | 30